Isomers by computed energy, kcal/mol (electronic energies, gas phase; best shapes found; ±0.8 kcal/mol)

C=C/C=C(\C=C)C(=C)N([SiH3])S  0.0
C=C1C=C(C(=C)N([SiH3])S)C1C  6.6
C=C=C/C(=C\C)C(=C)N([SiH3])S  13.1